Lowest calculated barriers found (gas phase, electronic energies; reactants and products apart; closed-shell steps only)

{"reactant": "N=C=C1CO1.ONC#CCl", "reactions_kcal_mol": [{"product": "N#CC1(/C(Cl)=C/NO)CO1", "barrier": 11.5, "reaction_energy": -96.2, "error": 0.7, "type": "addition"}, {"product": "[O-][NH+]=C=C(Cl)N/C=C1\\CO1", "barrier": 22.5, "reaction_energy": -38.1, "error": 0.8, "type": "addition"}, {"product": "N=C(C(Cl)=C=NO)C1CO1", "barrier": 25.3, "reaction_energy": -76.0, "error": 0.7, "type": "addition"}]}

{"reactant": "CCC1(C(C)(C)C)CO1", "reactions_kcal_mol": [{"product": "CCC(C=O)C(C)(C)C", "barrier": 59.5, "reaction_energy": -18.8, "error": 2.0}, {"product": "C/C=C(/CO)C(C)(C)C", "barrier": 61.4, "reaction_energy": -5.0, "error": 0.4}, {"product": "CC(C)(C)C1(CO)CC1", "barrier": 69.1, "reaction_energy": -0.9, "error": 0.4}]}

{"reactant": "C/C=C/C(N)=C(\\C)CC", "reactions_kcal_mol": [{"product": "CC[C@@H]1C(=N)[C@]1(C)CC", "barrier": 67.2, "reaction_energy": 20.2, "error": 2.1}, {"product": "C.C=C(C)C(=N)/C=C/C", "barrier": 68.9, "reaction_energy": 16.8, "error": 0.6, "type": "loss of methane"}]}

{"reactant": "C=C[C@@](CC)(OC)[C@@H](C)N", "reactions_kcal_mol": [{"product": "C/C=C(\\CC)C(C)N.C=O", "barrier": 47.1, "reaction_energy": 8.7, "error": 0.7, "type": "loss of formaldehyde"}, {"product": "C.C=CC(C=N)(CC)OC", "barrier": 85.6, "reaction_energy": 15.2, "error": 2.1, "type": "loss of methane"}]}